Calculated reactions (gas phase, no zero-point energy; relative to separate molecules; closed-shell steps only)

{"reactant": "C=C1C(=O)N1C.O=C(O)C(O)F", "reactions_kcal_mol": [{"product": "CN1C(=O)[C@]1(C)OC(=O)[C@@H](O)F", "barrier": 16, "error": 1, "type": "addition"}, {"product": "CN1C(=O)[C@H]1COC(=O)[C@@H](O)F", "barrier": 59, "error": 1, "type": "addition"}]}


{"reactant": "CC(C)[C@]1(C)CCC[C@H]1O", "reactions_kcal_mol": [{"product": "CC(C)C1(C)C=CCC1.O", "barrier": 72, "error": 1, "type": "loss of water"}, {"product": "CCCC(C)(C=O)C(C)C", "barrier": 87, "error": 1}]}


{"reactant": "C/C=C(/C)C(=C=O)C(C)=O", "reactions_kcal_mol": [{"product": "C=C/C(C)=C(\\C=O)C(C)=O", "barrier": 42, "error": 1, "type": "[1,5] hydrogen shift"}, {"product": "CC(=O)C1=C(C)CCC1=O", "barrier": 73, "error": 1}]}


{"reactant": "FP1CN1", "reactions_kcal_mol": [{"product": "[CH2-]/[NH+]=P/F", "barrier": 27, "error": 1, "type": "ring opening"}, {"product": "C/N=P\\F", "barrier": 54, "error": 1}, {"product": "C1N=P1.F", "barrier": 63, "error": 1, "type": "loss of hydrogen fluoride"}, {"product": "C1=PN1.F", "barrier": 89, "error": 1, "type": "loss of hydrogen fluoride"}]}


{"reactant": "CCC(C)(C)[C@H](C)[C@H](C)O", "reactions_kcal_mol": [{"product": "C/C=C(/C)C(C)(C)CC.O", "barrier": 74, "error": 1, "type": "loss of water"}, {"product": "CC=O.CCC(C)(C)CC", "barrier": 92, "error": 1, "type": "loss of acetaldehyde"}]}


{"reactant": "CC1=NNS1", "reactions_kcal_mol": [{"product": "CC(=S)N=N", "barrier": 24, "error": 2, "type": "ring opening"}, {"product": "C[C-]1[NH+]2N=S12", "barrier": 50, "error": 1}]}


{"reactant": "COC1=C2C[C@H]2[C@@H]1C", "reactions_kcal_mol": [{"product": "COC1=CC=CC1C", "barrier": 33, "error": 1}, {"product": "C/C=C(\\OC)C1=CC1", "barrier": 33, "error": 1, "type": "ring opening"}]}


{"reactant": "C[C@H]1N[C@H](F)S1.O/C=C/Br", "reactions_kcal_mol": [{"product": "C[C@@H]1S[C@@H](F)N1[C@H](O)CBr", "barrier": 56, "error": 1, "type": "addition"}]}